[R][SiH2]Cl with pyridine (addition): calculated barriers against R (electronic energies, gas phase; relative to separate molecules; lowest routes found; ±0.7 kcal/mol)

R = aminomethyl: NC[SiH2]Cl.c1ccncc1 → NC[Si@@H](Cl)[C@H]1C=CCC=N1

| R | barrier (kcal/mol) | reaction energy (kcal/mol) |
|---|---|---|
| methylsulfinyl | 36.9 | -1.4 |
| bromo | 39.4 | -1.1 |
| acetoxy | 41.6 | -0.4 |
| cyclopropyl | 41.9 | -0.2 |
| H | 42.8 | 0.8 |
| methyl | 43.1 | 0.1 |
| aminomethyl | 43.3 | -0.3 |
| methoxymethyl | 45.3 | 1.1 |